[R]C(=O)C1CO1: calculated barriers against R (electronic energies, gas phase; closed-shell steps only; lowest routes found; from a machine-learned potential, ±0.5 kcal/mol)

R = acetamido: CC(=O)NC(=O)C1CO1 → CC(=O)N/C(O)=C1/CO1

barrier, kcal/mol
CC(=O)C1CO1 → C/C(O)=C1/CO1: 71
O=C(S)C1CO1 → O/C(S)=C1\CO1: 72
O=C(C1CO1)C(F)(F)F → O/C(=C1\CO1)C(F)(F)F: 76
CC(C)C(=O)C1CO1 → CC(C)/C(O)=C1/CO1: 70
O=C(CO)C1CO1 → OC/C(O)=C1/CO1: 75
O=C(C1CCC1)C1CO1 → O/C(=C1\CO1)C1CCC1: 71
CSC(=O)C1CO1 → CS/C(O)=C1/CO1: 74
O=C(O)C1CO1 → OC(O)=C1CO1: 78
O=C(CF)C1CO1 → O/C(CF)=C1\CO1: 73
C=CC(=O)C1CO1 → C=C/C(O)=C1/CO1: 71
NCC(=O)C1CO1 → NC/C(O)=C1/CO1: 72
NC(=O)C1CO1 → N/C(O)=C1/CO1: 70
O=C([SiH3])C1CO1 → O/C([SiH3])=C1\CO1: 71
C[Si](C)(C)C(=O)C1CO1 → C[Si](C)(C)/C(O)=C1/CO1: 68
O=C(B(O)O)C1CO1 → OB(O)/C(O)=C1/CO1: 78
CS(=O)(=O)C(=O)C1CO1 → CS(=O)(=O)/C(O)=C1/CO1: 79
COc1ccc(C(=O)C2CO2)cc1 → COc1ccc(/C(O)=C2/CO2)cc1: 67
O=C(Br)C1CO1 → O/C(Br)=C1\CO1: 80
N#CC(=O)C1CO1 → N#C/C(O)=C1/CO1: 74
CP(C)C(=O)C1CO1 → CP(C)/C(O)=C1/CO1: 68
COC(=O)C(=O)C1CO1 → COC(=O)/C(O)=C1/CO1: 75
C=CCC(=O)C1CO1 → C=CC/C(O)=C1/CO1: 72
O=C(C(F)F)C1CO1 → O/C(=C1\CO1)C(F)F: 75
CC(=O)NC(=O)C1CO1 → CC(=O)N/C(O)=C1/CO1: 62
C#CCC(=O)C1CO1 → C#CC/C(O)=C1/CO1: 73
O=C(c1ccco1)C1CO1 → O/C(=C1\CO1)c1ccco1: 69
CN(C)C(=O)C1CO1 → CN(C)/C(O)=C1/CO1: 64
O=C(CCl)C1CO1 → O/C(CCl)=C1\CO1: 73